Computed activation energies (gas phase, electronic energies; relative to separate molecules; closed-shell steps only; from a machine-learned potential)

**BrCC1COCOC1**

| product | barrier (kcal/mol) | kind |
|---|---|---|
| Br.C=C1COCOC1 | 65.3 ± 0.6 | loss of hydrogen bromide |
| C=CCOCOCBr | 74.4 ± 0.7 |  |
| BrC1CCOCOC1 | 76.3 ± 0.6 |  |
| C=C(CBr)COCO | 78.0 ± 0.6 |  |
| C=CCBr.C=O.C=O | 78.2 ± 0.6 |  |
| CC(CBr)COC=O | 90.3 ± 2.1 |  |
| CC1(CBr)COCO1 | 96.3 ± 0.6 |  |
| COCC(C=O)CBr | 102.3 ± 2.1 |  |
| BrCCC1COCO1 | 105.6 ± 0.6 |  |

**CCC(=O)NCP**

| product | barrier (kcal/mol) | kind |
|---|---|---|
| C=P.CCC(=N)O | 46.3 ± 0.5 |  |
| CC/C(O)=N\CP | 46.6 ± 0.5 | [1,3] hydrogen shift |
| CCC1(O)NCP1 | 62.0 ± 0.5 |  |
| CCC1=NC[PH3]O1 | 63.2 ± 0.5 |  |
| C=NC(=O)CC.P | 67.1 ± 2.1 |  |
| C/C=C(/O)NCP | 67.9 ± 0.5 | [1,3] hydrogen shift |
| CCC1NCPO1 | 72.6 ± 0.5 |  |
| CC.O=C=NCP | 86.7 ± 0.5 | loss of ethane |

**CB(C)CCS.CN1SC1F**

| product | barrier (kcal/mol) | kind |
|---|---|---|
| C[B-]1(C)C(CS)[N+]1(C)C(F)S | 49.6 ± 2.1 |  |

**CNC/C(N)=C1\CC1=O**

| product | barrier (kcal/mol) | kind |
|---|---|---|
| CNCC(=N)C1=C(O)C1 | 26.3 ± 0.6 | [1,5] hydrogen shift |
| CNCC(=N)C1CC1=O | 56.9 ± 0.6 | [1,3] hydrogen shift |
| CNC/C(N)=C/C=C=O | 61.2 ± 0.6 |  |
| CNCC(N)=C=CC=O | 79.0 ± 0.7 |  |

**CCC/C(=C(/C)S)N(C)C**

| product | barrier (kcal/mol) | kind |
|---|---|---|
| CC/C=C(\C(C)=S)N(C)C.[H][H] | 56.5 ± 0.7 | loss of hydrogen |
| C=C.C=C(C(C)S)N(C)C | 62.1 ± 0.7 | loss of ethylene |
| C=C(C(C)=S)N(C)C.CC | 65.1 ± 0.7 | loss of ethane |
| CC/C=C(/[C-](C)S)[NH+](C)C | 69.6 ± 0.7 | [1,3] hydrogen shift |
| C=C=C(CCC)N(C)C.S | 84.0 ± 0.7 | loss of hydrogen sulfide |

**OC1COP1.S=C=C1OCP1**

| product | barrier (kcal/mol) | kind |
|---|---|---|
| OC1COP1S/C=C1\OCP1 | 2.8 ± 0.8 | addition |
| SC#COCPOC1COP1 | 35.5 ± 0.8 |  |
| S=C(O[C@H]1COP1)[C@H]1OCP1 | 36.0 ± 0.8 | addition |